Calculated reactions, lowest barriers found (gas phase, electronic energies; reactants and products apart; closed-shell steps only; machine-learned potential)

reaction, reaction energy, barrier (kcal/mol)
CCC(C)(C#N)C#CN>>CCC1(C)C(=N)C1=C=N,27.8 ± 0.6,51.5 ± 0.6
CCC(C)(C#N)C#CN>>C=C.CC(=C=CN)C#N,22.4 ± 0.7,56.9 ± 0.6
CCC(C)(C#N)C#CN>>CC1(C#N)C=C(N)CC1,-37.6 ± 0.6,70.3 ± 2.1
CCC(C)(C#N)C#CN>>CCC(C)(C#N)C=C=N,-12.1 ± 0.6,74.7 ± 0.7
CC[C@H](F)C[C@H](C=O)CO>>C=O.CCC(F)C/C=C/O,28.1 ± 0.7,41.1 ± 0.7
CC[C@H](F)C[C@H](C=O)CO>>CC/C=C/C(C=O)CO.F,16.5 ± 0.7,53.1 ± 0.7
CC[C@H](F)C[C@H](C=O)CO>>CCC(F)CCCO.[C-]#[O+],1.2 ± 0.7,90.2 ± 0.7
C=C(NC)[C@H](SNO)[C@H](C)Cl>>CNC1(C)C(C(C)Cl)S[NH+]1[O-],8.6 ± 0.8,32.9 ± 0.8
C=C(NC)[C@H](SNO)[C@H](C)Cl>>CN[C@@]1(C)S[C@@H]1[C@H](C)Cl.N=O,21.3 ± 0.8,39.3 ± 0.8
C=C(NC)[C@H](SNO)[C@H](C)Cl>>C=C(NC)[C@H](S)[C@H](C)Cl.N=O,22.9 ± 0.8,51.2 ± 0.8
C=C(NC)[C@H](SNO)[C@H](C)Cl>>C=CC(SNO)C(=C)NC.Cl,20.6 ± 0.8,57.2 ± 0.8
CCNCOC.FC1OC=C1Br>>C=C(Br)[C@H](F)O[C@H](NCC)OC,-45.6 ± 0.8,63.2 ± 0.9
CCNCOC.FC1OC=C1Br>>COCNCC[C@H]1O[C@@H](F)[C@@H]1Br,-36.7 ± 0.8,81.0 ± 0.8
C#CN/C=C/C.C[C@H]1O[C@H]1OP>>C=C=N/C=C/C.C[C@H]1O[C@H]1OP,-14.9 ± 0.8,53.3 ± 0.9
C#CN/C=C/C.C[C@H]1O[C@H]1OP>>C/C=C/[NH+]1[C-]=CC(C)OC1OP,-2.9 ± 0.8,70.7 ± 2.2
CP(S)CF>>C=P(C)=S.F,8.8 ± 0.3,43.3 ± 0.3
CP(S)CF>>CP(F)CS,-14.7 ± 0.3,47.8 ± 0.3
CP(S)CF>>C=P(C)(F)S,-7.8 ± 0.3,62.8 ± 0.4
CP(S)CF>>CF.CP=S,17.8 ± 0.3,69.4 ± 0.4
CP(S)CF>>C=PCF.S,40.2 ± 0.3,71.6 ± 0.3
CP(S)CF>>C/P=C/F.S,38.6 ± 0.4,74.6 ± 0.3
CP(S)CF>>C.FCP=S,18.5 ± 0.3,78.9 ± 0.3
C#CSCN=C=NC>>C=N/C(C=C=S)=N/C,-15.8 ± 0.6,25.2 ± 0.6
C#CSCN=C=NC>>C=N/C(C=C=S)=N\C,-14.8 ± 0.6,26.7 ± 0.6
C#CSCN=C=NC>>C=N/C(=N\C)C1=CS1,16.7 ± 0.6,48.3 ± 0.6
C#CSCN=C=NC>>CN=C=NCC=C=S,-14.5 ± 0.6,48.6 ± 0.6
C#CSCN=C=NC>>C=[C-]/[S+]=C/N=C=NC,34.4 ± 0.6,60.9 ± 0.6
C#CSCN=C=NC>>C.C#CS/C=N/C#N,5.8 ± 0.6,78.6 ± 2.1
C=C1CNCC(=C=O)O1>>O=C1O[C@]23CNC[C@]12C3,-7.7 ± 0.6,48.3 ± 0.6
C=C1CNCC(=C=O)O1>>C=C1C=[NH+]C/C(=C\[O-])O1,21.3 ± 2.2,51.9 ± 0.6
C=C1CNCC(=C=O)O1>>O=C1CNCC#COC1,28.0 ± 0.6,60.2 ± 0.7
C=C1CNCC(=C=O)O1>>CC12CN1CC(=C=O)O2,5.3 ± 0.6,73.9 ± 0.6
C=C1CNCC(=C=O)O1>>C=NCC(=C)OC=C=O,14.1 ± 0.6,76.8 ± 2.1
C=C1CNCC(=C=O)O1>>C#CCNCC(O)=C=O,22.7 ± 0.6,77.7 ± 0.6
C=C1CNCC(=C=O)O1>>C=C=CNCC(O)=C=O,19.6 ± 0.6,86.3 ± 0.7